Addition: 25 computed examples (gas phase, electronic energies; relative to separate molecules; closed-shell steps only; machine-learned potential)

(reaction energy, barrier; kcal/mol)
C=P.CO>>COPC  -35.5 ± 0.3  25.3 ± 0.3
C=[N+](C)[O-].COCCO>>COCCOCN(C)O  -13.9 ± 0.6  26.1 ± 0.6
C#CCCO.C=P>>C#CCCOPC  -34.1 ± 0.5  27.0 ± 0.5
C=C=C(F)CC.CC=C=C(O)S>>C=CC(F)(CC)/C(=C/C)C(=O)S  -70.8 ± 0.9  28.0 ± 0.8
C=C=NC(=O)Br.OC1=NCNO1>>C=C=NC(O)(Br)N1CN=C(O)O1  -9.0 ± 0.8  31.6 ± 0.8
C#CCCO.O=CO>>C=C(CCO)OC=O  -25.1 ± 0.3  31.9 ± 0.3
C=CC(=N)CS.O=CC(Cl)CS>>CC(O/C=C(\Cl)CS)C(=N)CS  -8.3 ± 0.8  34.8 ± 0.8
C=CC(=C)OC.OC[SiH3]>>CO/C(C)=C/C[SiH2]CO  -27.5 ± 0.6  36.2 ± 0.6
CCO.NC(=O)CO>>CCOC(N)(O)CO  0.8 ± 0.6  36.8 ± 0.6
CC(=O)OCO.Oc1ccccc1>>C[C@@](O)(OCO)[C@@H]1C=CC=CC1=O  22.7 ± 0.5  37.1 ± 0.6
C=CCO.c1c[nH]cn1>>C=CCOC1NC=CN1  11.2 ± 0.6  42.0 ± 0.7
BO.Nc1ccc(CO)cc1>>NC1(BO)C=CC(CO)=CC1  4.1 ± 0.8  42.5 ± 0.8
COC(=O)CO.[SiH4]>>COC(CO)O[SiH3]  -22.7 ± 0.5  42.9 ± 0.5
C=C/C=C/OC.OCOC(F)(F)F>>C/C=C\C(OC)OCOC(F)(F)F  -14.6 ± 0.9  43.6 ± 0.9
C#CCO.C=C/C=C/OC>>C=C(CO)CC=C=COC  -20.8 ± 0.4  44.5 ± 0.5
C=CC=C.C[Si](C)(C)CO>>C=CC(C)OC[Si](C)(C)C  -16.4 ± 0.7  50.4 ± 0.7
CC#CCO.c1c[nH]cn1>>C/C=C(\CO)C1C=NC=N1  -18.9 ± 0.7  51.0 ± 0.7
C=CC(=C)C.NC(=O)CO>>C=C=C(C)CC(N)(O)CO  13.9 ± 0.7  53.4 ± 0.7
C#N.O=CCO>>N=COCC=O  -10.4 ± 0.4  55.0 ± 0.4
C=CC(=C)OC.OCC(F)(F)F>>C/C=C(\CC(O)C(F)(F)F)OC  -22.0 ± 0.8  56.4 ± 2.2
C=CC(=C)OC.COCO>>CO/C(C)=C/CCOCO  -23.6 ± 0.4  56.9 ± 2.0
NC(=O)CO.c1c[nH]cn1>>NC(=O)[C@@H](O)[C@H]1N=CCN1  -1.8 ± 0.7  57.4 ± 0.7
CC(=O)OCO.c1ccncc1>>CC(=O)OCOC1CC=CC=N1  19.2 ± 0.8  68.6 ± 0.8
COCCO.c1c[nH]cn1>>OCCOCC1N=CCN1  1.5 ± 0.7  76.0 ± 0.7
C=COC.CCO>>CO[C@@H](C)[C@H](C)O  -26.9 ± 0.3  90.0 ± 0.4